Calculated relative energies of isomers, kcal/mol (electronic energies, gas phase; best shapes found)

O=C=C=C/C(P)=C\C(=O)F  0.0
O=C=C1C=C(P)[C@@H]2O[C@]12F  8.1 ± 0.7
O=C1OC2C(P)=CC1=C2F  63.5 ± 2.1

---

CC1CN(C)N=C1N  0.0
C=N/N=C(\N)CCC  3.9 ± 0.6
C=CC/C(N)=N/NC  15.6 ± 0.6
C/N=N/[C@@]1(N)C[C@@H]1C  26.9 ± 0.6

---

C[Si@@H]1O[C@H](Br)C(=O)S1  0.0
C[SiH](Br)C(=O)C(=O)S  24.6 ± 0.6
C[Si@H](O)[C@]1(Br)SC1=O  28.6 ± 0.6
C[Si@@H]1O[C@]1(Br)C(=O)S  52.5 ± 0.6
C[Si@@H]1O[C@]1(Br)C(O)=S  55.8 ± 0.6

---

CC[C@@H]1CC[C@@H](O)[C@H]1S  0.0
CC[C@@H]1C[C@@H](O)C[C@H]1S  2.2 ± 0.6
CCC(CS)CCC=O  10.4 ± 0.6
CCC(CC)C(S)C=O  11.8 ± 0.6
CCCCCC(O)C=S  16.9 ± 0.6
CCC(C=S)CCCO  19.7 ± 0.6

---

CNC(=S)C(N)N  0.0
NCC(S)=C(N)N  8.5 ± 0.5
NCC(=S)C(N)N  16.3 ± 0.5
NC(N)C1(S)CN1  27.1 ± 0.5
[CH2-]/[NH+]=C(/S)C(N)N  48.9 ± 0.5

---

C/N=C(\C)N(OC)C(C)=O  0.0
C=C(O)N(OC)/C(C)=N/C  22.8 ± 0.7
C=C([O-])/[N+](OC)=C(/C)NC  29.6 ± 0.7

---

C[C@@H]1C(Cl)=NC[C@@H]1C=O  0.0
C=C1[C@H](C=O)CN[C@@H]1Cl  6.1 ± 0.6
C=NC(Cl)/C(C)=C/C=O  19.7 ± 0.6
C=NC(Cl)C(=C)/C=C\O  29.3 ± 0.6

---

[NH+]#CCC(=O)O  0.0
[NH+]#CC=C(O)O  0.3 ± 0.4
N#CCC(O)=[OH+]  5.4 ± 0.4
N#CCC(=O)[OH2+]  26.8 ± 0.4

---

C=C(C#CC=C=S)C=O  0.0
C=C(C#CC#CS)C=O  10.5 ± 0.6
O=CC1=CC1=C=C=CS  48.1 ± 0.6
SC#CC1=C=C2CC2O1  82.4 ± 0.6
[O-]/C=C1/C#CC(=C=[SH+])C1  95.6 ± 2.2

---

CSC1CNC=C1CO  0.0
CS/C(C)=C(/C=N)CO  4.5 ± 0.7
C/N=C\C(=C/SC)CO  16.7 ± 0.6